Easiest reactions found, calculated (electronic energies, gas phase; relative to separate molecules; machine-learned potential, ±0.8 kcal/mol)

Reactant: CO[Si]1(O)C=C1.C[C-]1[S+]2OC12F
Product: CO[Si]1(O[C@@]2(F)OS[C@@H]2C)C=C1
Reaction energy: -29 kcal/mol
Barrier: 44 kcal/mol